Computed reactions, easiest found (electronic energies, gas phase; reactants and products apart; closed-shell steps only; from a machine-learned potential)

{"reactant": "C=NC1NC1=C.O=C=C(F)NO", "reactions_kcal_mol": [{"product": "C=N[C@H]1N[C@@]12CC(=O)[C@@]2(F)NO", "barrier": 7, "reaction_energy": -52, "error": 1, "type": "[2+2] cycloaddition"}]}

---

{"reactant": "O=C1C(=O)[C@@]2(S)[C@@H](F)[C@@H]12", "reactions_kcal_mol": [{"product": "O=C=CC(F)C(S)=C=O", "barrier": 17, "reaction_energy": -8, "error": 1}, {"product": "O=C1CC(F)=C(S)C1=O", "barrier": 43, "reaction_energy": -35, "error": 2}, {"product": "O=C1C(=S)C(F)C=C1O", "barrier": 45, "reaction_energy": -26, "error": 1}, {"product": "O=C(C=S)C(=O)/C=C\\F", "barrier": 69, "reaction_energy": -5, "error": 1}]}

---

{"reactant": "C=C1CN1C#N.C=C[C@]12C[C@H]1N2", "reactions_kcal_mol": [{"product": "C[C@H](CC1=CN1C#N)[C@]12C[C@H]1N2", "barrier": 45, "reaction_energy": -3, "error": 1, "type": "addition"}, {"product": "C[C@@H](CC1=CN1C#N)[C@]12C[C@H]1N2", "barrier": 46, "reaction_energy": -3, "error": 1, "type": "addition"}]}

---

{"reactant": "C=C1CONC(=C)C1N(C)N", "reactions_kcal_mol": [{"product": "C=C(C=O)C(C(C)=N)N(C)N", "barrier": 40, "reaction_energy": -43, "error": 1}, {"product": "C=C1CONC(=C)/C1=N/C.N", "barrier": 63, "reaction_energy": -13, "error": 1, "type": "loss of ammonia"}]}

---

{"reactant": "C[Si](C)(C)[C@H]1CC[C@H](Br)C1", "reactions_kcal_mol": [{"product": "Br.C[Si](C)(C)C1CC=CC1", "barrier": 49, "reaction_energy": 21, "error": 1, "type": "loss of hydrogen bromide"}, {"product": "C.C=[Si](C)[C@H]1CC[C@H](Br)C1", "barrier": 93, "reaction_energy": 52, "error": 1, "type": "loss of methane"}]}

---

{"reactant": "CC(C)C1CCCC1", "reactions_kcal_mol": [{"product": "C1CCCC1.C=CC", "barrier": 117, "reaction_energy": 26, "error": 1, "type": "loss of propene"}]}